Calculated reactions (gas phase, no zero-point energy; relative to separate molecules; ±1 kJ/mol)

Reactant: Br.C=C
Product: CCBr
Barrier: 152 kJ/mol

Reactant: Br.C=C
Product: C=CBr.[H][H]
Barrier: 380 kJ/mol